Isomers, calculated energies in kcal/mol (gas phase, no zero-point energy; best shapes found; ±0.8 kcal/mol)

isomer,energy
C=C(C)NC1(N)CCCCC1,0.0
C=C(C)NC(=N)CCCCC,7.0
C=C([CH2-])[NH2+]C1(N)CCCCC1,54.5